Computed reactions and barriers (gas phase, electronic energies; reactants and products apart; machine-learned potential, ±0.7 kcal/mol)

C[OH:3].C[S:2][C:1](=O)CC(F)F>>C[O:3][C:1](=O)CC(F)F.C[SH:2]
broken C1-S2, O3-H4; formed C1-O3, S2-H4
ΔE -6 kcal/mol, activation energy 38 kcal/mol

CS[C:1](CC(F)F)=[O:2].C[OH:3]>>CS[C:1](CC(F)F)([OH:2])[O:3]C
broken O3-H4; formed C1-O3, O2-H4
ΔE -3 kcal/mol, activation energy 38 kcal/mol

C[S:2][C:1](=O)CC(F)F.O[CH3:3]>>C[SH:2].O=[C:1](CC(F)F)[CH2:3]O
broken C1-S2, C3-H4; formed C1-C3, S2-H4
ΔE 4 kcal/mol, activation energy 68 kcal/mol

CS[C:2](=O)[CH2:1]C(F)F.C[OH:3]>>CS[C:2](=O)[O:3]C.FC(F)[CH3:1]
broken C1-C2, O3-H4; formed C1-H4, C2-O3
ΔE -11 kcal/mol, activation energy 75 kcal/mol

CS[C:1](CC(F)F)=[O:2].O[CH3:3]>>CS[C:1](CC(F)F)([OH:2])[CH2:3]O
broken C3-H4; formed C1-C3, O2-H4
ΔE -7 kcal/mol, activation energy 85 kcal/mol

C[OH:3].C[S:2][C:1](=O)CCl>>C[O:3][C:1](=O)CCl.C[SH:2]
broken C1-S2, O3-H4; formed C1-O3, S2-H4
ΔE -4 kcal/mol, activation energy 35 kcal/mol

CS[C:1](CCl)=[O:2].C[OH:3]>>CS[C:1](CCl)([OH:2])[O:3]C
broken O3-H4; formed C1-O3, O2-H4
ΔE -3 kcal/mol, activation energy 41 kcal/mol

C[S:2][C:1](=O)CCl.O[CH3:3]>>C[SH:2].O=[C:1](CCl)[CH2:3]O
broken C1-S2, C3-H4; formed C1-C3, S2-H4
ΔE 4 kcal/mol, activation energy 69 kcal/mol

CS[C:2](=O)[CH2:1]Cl.C[OH:3]>>CS[C:2](=O)[O:3]C.Cl[CH3:1]
broken C1-C2, O3-H4; formed C1-H4, C2-O3
ΔE -10 kcal/mol, activation energy 77 kcal/mol

CP(C)C[C:1](=O)[S:2]C.C[OH:3]>>CP(C)C[C:1](=O)[O:3]C.C[SH:2]
broken C1-S2, O3-H4; formed C1-O3, S2-H4
ΔE -5 kcal/mol, activation energy 38 kcal/mol

CS[C:1](CP(C)C)=[O:2].C[OH:3]>>CS[C:1](CP(C)C)([OH:2])[O:3]C
broken O3-H4; formed C1-O3, O2-H4
ΔE -1 kcal/mol, activation energy 42 kcal/mol

CS[C:1](CCC#N)=[O:2].C[OH:3]>>CS[C:1](CCC#N)([OH:2])[O:3]C
broken O3-H4; formed C1-O3, O2-H4
ΔE -3 kcal/mol, activation energy 38 kcal/mol

CSC(=O)CC[C:1]#[N:2].C[OH:3]>>CSC(=O)CC[C:1](=[NH:2])[O:3]C
broken O3-H4; formed C1-O3, N2-H4
ΔE -13 kcal/mol, activation energy 50 kcal/mol

CS[C:1](CO)=[O:2].C[OH:3]>>CS[C:1](CO)([OH:2])[O:3]C
broken O3-H4; formed C1-O3, O2-H4
ΔE -4 kcal/mol, activation energy 38 kcal/mol

CN=[N+]=[N-:2].CSC(=O)C[S:1](C)=O>>C/N=N/[N:2]=[S:1](C)(=O)CC(=O)SC
formed S1-N2
ΔE 11 kcal/mol, activation energy 29 kcal/mol

CN=[N+]=[N-:3].CS(=O)C[C:1](=O)[S:2]C>>C/N=N/[N:3]([C:1](=O)CS(C)=O)[S:2]C
broken C1-S2; formed C1-N3, S2-N3
ΔE -3 kcal/mol, activation energy 44 kcal/mol